Calculated barriers for different R in [R]c1ccco1 with hydrogen fluoride (addition) (electronic energies, gas phase; relative to separate molecules; lowest routes found; ±3 kJ/mol)

R = allyl: C=CCc1ccco1.F → C=CCC1(F)C=CCO1

| R | barrier (kJ/mol) | reaction energy (kJ/mol) |
|---|---|---|
| amino | 133 | -19 |
| aminomethyl | 183 | -8 |
| allyl | 197 | -6 |
| carboxymethyl | 201 | -5 |
| vinyl | 210 | +19 |